[R]COC(=O)CC#CC ([1,3] hydrogen shift): calculated barriers against R (gas phase, no zero-point energy; closed-shell steps only; lowest routes found; from a machine-learned potential)

R = propynyl: CC#CCOC(=O)CC#CC → CC#C/C=C(/O)OCC#CC

barrier, kJ/mol
CC#CCC(=O)OCS(C)=O → CC#C/C=C(/O)OCS(C)=O: 187 ± 3
CC#CCC(=O)OC → CC#C/C=C(/O)OC: 286 ± 1
CC#CCOC(=O)CC#CC → CC#C/C=C(/O)OCC#CC: 286 ± 2
CC#CCC(=O)OCOC(F)(F)F → CC#C/C=C(/O)OCOC(F)(F)F: 288 ± 4
CC#CCC(=O)OCC(C)C → CC#C/C=C(/O)OCC(C)C: 289 ± 2
CC#CCC(=O)OCN(C)C → CC#C/C=C(/O)OCN(C)C: 299 ± 3